Calculated reactions, lowest barriers found (gas phase, electronic energies; reactants and products apart; closed-shell steps only; machine-learned potential)

From C=[N+]([BH2-]C)CCCl
  CBN(C)CCCl   Ea = 115 ± 2 kJ/mol   energy change -135 ± 2 kJ/mol
  BN(CC)CCCl   Ea = 192 ± 2 kJ/mol   energy change -95 ± 2 kJ/mol
  C[BH-]1C/[N+]1=C/CCl.[H][H]   Ea = 253 ± 2 kJ/mol   energy change 141 ± 2 kJ/mol
  [CH]N(BC)CCCl.[H][H]   Ea = 255 ± 2 kJ/mol   energy change 224 ± 2 kJ/mol
  C=C[N+](=C)[BH2-]C.Cl   Ea = 274 ± 2 kJ/mol   energy change 81 ± 2 kJ/mol


From COCOCC(=O)OC.CS
  COCOCC(O)(OC)SC   Ea = 183 ± 3 kJ/mol   energy change 26 ± 3 kJ/mol


From COCCOCOCc1ccncc1
  C.O=CCOCOCc1ccncc1   Ea = 391 ± 9 kJ/mol   energy change 18 ± 4 kJ/mol


From CBC.CCOCOC
  CCOCOCB(C)C.[H][H]   Ea = 149 ± 3 kJ/mol   energy change 16 ± 3 kJ/mol


From O=C(O)COCOCC1CCC1
  C=C(O)O.O=COCC1CCC1   Ea = 298 ± 2 kJ/mol   energy change 50 ± 2 kJ/mol
  COCOCC1CCC1.O=C=O   Ea = 324 ± 2 kJ/mol   energy change -12 ± 2 kJ/mol


From N#CCC(=O)Br
  Br.N#CC=C=O   Ea = 206 ± 2 kJ/mol   energy change 103 ± 2 kJ/mol
  C=C=O.N#CBr   Ea = 284 ± 2 kJ/mol   energy change 165 ± 2 kJ/mol
  N#C/C=C(/O)Br   Ea = 290 ± 2 kJ/mol   energy change 54 ± 2 kJ/mol
  N#CCBr.[C-]#[O+]   Ea = 293 ± 9 kJ/mol   energy change 43 ± 2 kJ/mol
  N#C/C=C(\O)Br   Ea = 304 ± 2 kJ/mol   energy change 50 ± 2 kJ/mol
  C=C=NC(=O)Br   Ea = 340 ± 2 kJ/mol   energy change 107 ± 2 kJ/mol
  N=C=CC(=O)Br   Ea = 341 ± 2 kJ/mol   energy change 68 ± 2 kJ/mol


From COC(C=O)/C=C/c1ccc(N)cc1
  C=O.Nc1ccc(C/C=C\C=O)cc1   Ea = 189 ± 4 kJ/mol   energy change 44 ± 4 kJ/mol


From CC/N=C1/CC=NC1
  CCNC1=CC=NC1   Ea = 285 ± 2 kJ/mol   energy change -18 ± 2 kJ/mol
  CC/N=C1\[CH-][NH+]=CC1   Ea = 293 ± 2 kJ/mol   energy change 109 ± 2 kJ/mol
  CCN1[C@@H]2CC=N[C@@H]21   Ea = 295 ± 9 kJ/mol   energy change 69 ± 2 kJ/mol
  C.C=NC1=CN=CC1   Ea = 330 ± 2 kJ/mol   energy change 83 ± 2 kJ/mol